Lowest calculated barriers found (electronic energies, gas phase; reactants and products apart; closed-shell steps only; from a machine-learned potential)

C=C=C1[C@H](Cl)[C@H]1OC#N
* C=C(N=C=O)C1=CC1Cl, activation energy 25 ± 1 kcal/mol; ΔE = -39 ± 1 kcal/mol
* C=C=C=CC(Cl)N=C=O, activation energy 34 ± 1 kcal/mol; ΔE = -40 ± 1 kcal/mol
* C=C=C(/C=C/Cl)N=C=O, activation energy 34 ± 1 kcal/mol; ΔE = -50 ± 1 kcal/mol
* C=C=C1C=C1Cl.N=C=O, activation energy 45 ± 1 kcal/mol; ΔE = +9 ± 1 kcal/mol

---

C/C=C1\SC1F.C[C@H]1CO[C@@H]1S
* CC(SC1OCC1C)[C-]1[SH+]C1F, activation energy 39 ± 1 kcal/mol; ΔE = +24 ± 1 kcal/mol

---

C=C(O)CC(N)OC(C)C
* C=C(O)CC=N.CC(C)O, activation energy 56 ± 1 kcal/mol; ΔE = +13 ± 1 kcal/mol
* CC(=O)CC(N)OC(C)C, activation energy 58 ± 1 kcal/mol; ΔE = -13 ± 1 kcal/mol
* C=C(O)/C=C/OC(C)C.N, activation energy 67 ± 1 kcal/mol; ΔE = +13 ± 1 kcal/mol
* CC(C)O[C@H]1C[C@@](C)(O)N1, activation energy 69 ± 1 kcal/mol; ΔE = +5 ± 1 kcal/mol
* C=C(O)CC(N)O.C=CC, activation energy 71 ± 1 kcal/mol; ΔE = +14 ± 1 kcal/mol
* C=C=CC(N)OC(C)C.O, activation energy 79 ± 1 kcal/mol; ΔE = +30 ± 1 kcal/mol
* C=C=O.CC(C)OC(C)N, activation energy 91 ± 1 kcal/mol; ΔE = +14 ± 1 kcal/mol

---

Cl.O=C=NCF
* O=C(Cl)NCF, activation energy 24 ± 1 kcal/mol; ΔE = -16 ± 1 kcal/mol
* C=NC(=O)Cl.F, activation energy 29 ± 1 kcal/mol; ΔE = +9 ± 1 kcal/mol
* O/C(Cl)=N/CF, activation energy 31 ± 1 kcal/mol; ΔE = +3 ± 1 kcal/mol
* F.O=C=NCCl, activation energy 44 ± 1 kcal/mol; ΔE = -3 ± 1 kcal/mol
* FCCl.N=C=O, activation energy 63 ± 1 kcal/mol; ΔE = +1 ± 1 kcal/mol

---

CCN=C=O.c1c[nH]cn1
* CCN1C(=O)[C@H]2N=C[C@@H]1N2, activation energy 44 ± 1 kcal/mol; ΔE = +14 ± 1 kcal/mol
* CC/N=C1/O[C@H]2N=C[C@@H]1N2, activation energy 45 ± 1 kcal/mol; ΔE = +30 ± 1 kcal/mol
* CC/N=C(/O)n1ccnc1, activation energy 51 ± 1 kcal/mol; ΔE = 0 ± 1 kcal/mol

---

C[C@]1(ON=C=O)C[C@H]2C[C@@H]1O2
* C=CCC(C)(C=O)ON=C=O, activation energy 53 ± 2 kcal/mol; ΔE = -7 ± 1 kcal/mol
* C=CC(C)(CC=O)ON=C=O, activation energy 60 ± 1 kcal/mol; ΔE = -8 ± 1 kcal/mol
* C=C1C[C@H]2C[C@@H]1O2.O=CN=O, activation energy 71 ± 1 kcal/mol; ΔE = +43 ± 2 kcal/mol

---

C=C/C(OC)=C(\N)CN
* C/C=C(/OC)C(=N)CN, activation energy 31 ± 1 kcal/mol; ΔE = -2 ± 1 kcal/mol
* C=C=C=C(N)CN.CO, activation energy 85 ± 1 kcal/mol; ΔE = +36 ± 1 kcal/mol

---

C[C@]1(Br)CCN[C@@]1(N)P
* CC1(Br)CCN=C1N.P, activation energy 42 ± 1 kcal/mol; ΔE = +4 ± 1 kcal/mol
* CC1(Br)CCNC1=P.N, activation energy 46 ± 1 kcal/mol; ΔE = +5 ± 1 kcal/mol
* CC1(Br)CCNC1=N.P, activation energy 51 ± 1 kcal/mol; ΔE = +7 ± 1 kcal/mol
* CC1(Br)CCN=C1P.N, activation energy 60 ± 1 kcal/mol; ΔE = +7 ± 1 kcal/mol
* CC(Br)CCNC(N)=P, activation energy 68 ± 1 kcal/mol; ΔE = +2 ± 1 kcal/mol